Hydrogen shift: 6 computed examples (gas phase, electronic energies; closed-shell steps only; machine-learned potential, ±0.6 kcal/mol)

(barrier, reaction energy; kcal/mol)
C=C1CC2=C1NCC2 | C=C1CC2CC=[NH+][C-]12 | 61.6 | +22.5
CC1=C(CBr)N[SiH2]O1 | CC1=C(CBr)[N-][SiH2][OH+]1 | 80.7 | +62.4
C[C@@H]1C=C[C@H](P)N(CS)C1 | CC1=C[CH-]C(P)[NH+](CS)C1 | 69.2 | +51.8
C=C(F)C[C@@H]1CO[C@H]1C | C=C(F)C[C-]1C[OH+]C1C | 86.0 | +82.9
CC1N=CN=CC1=O | Cc1ncncc1O | 59.5 | -24.6
NC1=COC(Cl)C=N1 | NC1C=[O+][C-](Cl)C=N1 | 53.3 | +39.3